Isomers, calculated energies in kJ/mol (gas phase, no zero-point energy; best shapes found)

N=CC(F)(CN)CN  0
NCC1(F)[C@H](N)[C@H]1N  59 ± 2
NC[C@@]1(F)[C-](N)[C@H]1[NH3+]  316 ± 2

C=C1COC(C)C1=O  0
C=CC(=O)C(C)C=O  3 ± 2
C=C1COCCC1=O  3 ± 2
C=CC(=O)C(=C)CO  39 ± 2
C=CC1(O)OCC1=C  120 ± 2
C=CC(O)=C1COC1  141 ± 2

O=C/C(F)=C1/C=NCO1  0
O=C=C(F)C1=CNCO1  104 ± 3
O=C1C(F)=C2OCNC12  111 ± 3

[C-]#[N+]C(C)OC=C=O  0
CC1(OC=C=O)C=N1  73 ± 2
CC12C=[N+]1C([O-])=CO2  154 ± 9